Calculated reactions (electronic energies, gas phase; products apart; machine-learned potential)

CO[C@@H:1]1N=C[C@@:2]1(F)Cl → CO/[CH:1]=N/C=[C:2](\F)Cl (ring opening): broken C1-C2; energy change -64 ± 2 kJ/mol   activation energy 128 ± 2 kJ/mol

F[C@]1(Cl)[C@H:3]([O:2][CH3:1])N=[CH:4]1 → FC1(Cl)[CH:3]=N[CH2:4]1.[CH2:1]=[O:2] (loss of formaldehyde): broken C1-H5, O2-C3; formed C4-H5; energy change +54 ± 2 kJ/mol   activation energy 215 ± 2 kJ/mol

CO[C@@H:1]1[N:2]=[CH:3][C@@:4]1(F)Cl → CO/[CH:1]=[C:4](\F)Cl.[N:2]#[CH:3] (retro-[2+2] cycloaddition): broken C1-N2, C3-C4; energy change +27 ± 2 kJ/mol   activation energy 285 ± 9 kJ/mol

CO[C@@H]1N=[CH:1][C@@:2]1(F)Cl → CO[C@H]([N+]#[C-:1])[C@H:2](F)Cl (rearrangement): broken C1-C2, C1-H3; formed C2-H3; energy change -20 ± 2 kJ/mol   activation energy 301 ± 2 kJ/mol